[R]CC(=O)C=C(O)S(C)(=O)=O ([1,5] hydrogen shift): calculated barriers for 5 substituents R (electronic energies, gas phase; lowest routes found; ±3 kJ/mol)

R = difluoromethyl: CS(=O)(=O)/C(O)=C/C(=O)CC(F)F → CS(=O)(=O)C(=O)/C=C(\O)CC(F)F

R,barrier / kJ/mol,reaction energy / kJ/mol
difluoromethyl,13,-11
H,15,-12
fluoro,15,-10
2-oxopropyl,15,-3
hydroxy,17,-9